Lowest calculated barriers found (electronic energies, gas phase; reactants and products apart; closed-shell steps only; from a machine-learned potential)

Reactant: CN(C)C1CC1.O=C=C1OCO1
Product: CN(C)[C@H]1C[C@@H]1[C@H]1OC12OCO2
Reaction energy: -1.82 ± 0.04 eV
Barrier: 1.54 ± 0.04 eV

* * *

Reactant: N=CON.OC/N=C\F
Product: NOCNC(F)/N=C/O
Reaction energy: -0.98 ± 0.03 eV
Barrier: 1.57 ± 0.03 eV

Reactant: N=CON.OC/N=C\F
Product: NO[C@H](N)[C@@H](F)/N=C/O
Reaction energy: -1.05 ± 0.03 eV
Barrier: 1.64 ± 0.03 eV

Reactant: N=CON.OC/N=C\F
Product: NO[C@H](N)[C@H](F)/N=C/O
Reaction energy: -1.07 ± 0.03 eV
Barrier: 1.67 ± 0.03 eV

Reactant: N=CON.OC/N=C\F
Product: N=CONC(F)NCO
Reaction energy: -0.89 ± 0.03 eV
Barrier: 2.05 ± 0.03 eV

* * *

Reactant: CC1=C(Br)CC2(P)ON12
Product: CC1=C(Br)CC(=O)N1P
Reaction energy: -3.07 ± 0.03 eV
Barrier: 0.74 ± 0.09 eV

Reactant: CC1=C(Br)CC2(P)ON12
Product: CC1=C(Br)CC(=P)N1O
Reaction energy: -0.45 ± 0.03 eV
Barrier: 2.10 ± 0.03 eV

* * *

Reactant: CC(O)C(N)(O)O
Product: CC(O)C(=O)O.N
Reaction energy: -0.04 ± 0.02 eV
Barrier: 1.46 ± 0.02 eV

Reactant: CC(O)C(N)(O)O
Product: CC(O)C(N)=O.O
Reaction energy: -0.10 ± 0.02 eV
Barrier: 1.56 ± 0.02 eV

Reactant: CC(O)C(N)(O)O
Product: C=CC(N)(O)O.O
Reaction energy: 0.85 ± 0.02 eV
Barrier: 3.11 ± 0.02 eV

Reactant: CC(O)C(N)(O)O
Product: CCO.N=C(O)O
Reaction energy: 0.64 ± 0.02 eV
Barrier: 4.21 ± 0.02 eV

* * *

Reactant: CCC(O)(CO)C1CC1
Product: CC/C(=C/O)C1CC1.O
Reaction energy: 0.50 ± 0.02 eV
Barrier: 3.13 ± 0.02 eV

Reactant: CCC(O)(CO)C1CC1
Product: CC.O=C(CO)C1CC1
Reaction energy: 0.27 ± 0.02 eV
Barrier: 3.56 ± 0.02 eV

Reactant: CCC(O)(CO)C1CC1
Product: C=O.CCC(O)C1CC1
Reaction energy: 0.93 ± 0.02 eV
Barrier: 4.13 ± 0.02 eV

* * *

Reactant: C=C/C(O)=C(Br)/C=N/S
Product: C=CC(=O)/C(Br)=C\NS
Reaction energy: -0.05 ± 0.03 eV
Barrier: 0.28 ± 0.03 eV

* * *

Reactant: C=C(CCC)CCF
Product: C=C.C=C(C)CCF
Reaction energy: 1.09 ± 0.02 eV
Barrier: 2.56 ± 0.02 eV

Reactant: C=C(CCC)CCF
Product: C=CC(=C)CCC.F
Reaction energy: 0.39 ± 0.02 eV
Barrier: 2.71 ± 0.03 eV

Reactant: C=C(CCC)CCF
Product: CCCC1(CF)CC1
Reaction energy: 0.24 ± 0.02 eV
Barrier: 3.50 ± 0.03 eV

Reactant: C=C(CCC)CCF
Product: FCCC1CCCC1
Reaction energy: -0.61 ± 0.02 eV
Barrier: 4.57 ± 0.02 eV

Reactant: C=C(CCC)CCF
Product: C#CCCC.CCF
Reaction energy: 1.49 ± 0.02 eV
Barrier: 4.99 ± 0.02 eV

* * *

Reactant: C=CCCC(=C)[O-]
Product: C=C(O)C/C=C/[CH2-]
Reaction energy: 0.94 ± 0.01 eV
Barrier: 0.98 ± 0.01 eV

Reactant: C=CCCC(=C)[O-]
Product: C=CC[CH-]C(=C)O
Reaction energy: 1.31 ± 0.01 eV
Barrier: 2.20 ± 0.01 eV

Reactant: C=CCCC(=C)[O-]
Product: [CH-]=CCCC(=C)O
Reaction energy: 1.81 ± 0.01 eV
Barrier: 2.33 ± 0.01 eV

Reactant: C=CCCC(=C)[O-]
Product: C=CCOC(=C)[CH2-]
Reaction energy: 1.95 ± 0.01 eV
Barrier: 2.41 ± 0.01 eV

Reactant: C=CCCC(=C)[O-]
Product: [CH-]=C(O)CCC=C
Reaction energy: 1.81 ± 0.01 eV
Barrier: 2.68 ± 0.01 eV